Addition: 6 computed examples (electronic energies, gas phase; relative to separate molecules; closed-shell steps only; ±0.8 kcal/mol)

barrier, reaction energy in kcal/mol
- C1=CCC=C1.COC(=O)CCCl → O=C(CCCl)OCC1CC=CC1: 90.0, -21.2
- CC(=O)OCOC(C)=O.CP(C)C → CC(=O)OCOC(C)(O)CP(C)C: 80.2, 0.1
- CC(=O)OC[SiH3].CN → CNC(C)(O)OC[SiH3]: 39.0, 3.9
- COC(=O)CCO.c1c[nH]cn1 → COC(=O)[C@@H](CO)[C@H]1C=NCN1: 61.5, 6.0
- C=CC=C.COC(=O)CSC → C=CCCO/C(=C/SC)OC: 52.9, 15.1
- C=CC(=C)OC.COCCC(=O)OC → C=C(CCO/C(=C/COC)OC)OC: 52.4, 14.3